Computed reactions and their energies (electronic energies, gas phase; products apart; closed-shell steps only; machine-learned potential, ±2 kJ/mol)

reactant: CP[C@@H:1]1[CH2:2][CH2:3][C@@H:4]1C
product: CP/[CH:1]=[CH:4]\C.[CH2:2]=[CH2:3]
bonds: broken C1–C2, C3–C4
reaction energy: 90 kJ/mol